[1,3] hydrogen shift: 17 computed examples (electronic energies, gas phase; closed-shell steps only)

(barrier, reaction energy; kcal/mol)
C=C(C)SC(S)NSC → C=C(C)SC([S-])[NH2+]SC: 36.4 ± 0.6, 24.4 ± 0.6
CC(C)(P)C=C=C=CO → CC(C)(P)C=C=CC=O: 48.0 ± 0.7, -18.6 ± 0.6
COC1CNNC(=O)S1 → COC1CNN=C(O)S1: 49.4 ± 0.6, 8.7 ± 0.6
CC1=N[C@@H](N)[C@H](SC(N)=O)C1 → CC1=N[C@@H](N)[C@H](SC(=N)O)C1: 49.7 ± 0.8, 17.3 ± 0.8
O=C1NCC(P)/C1=C\O → O/C=C1/C(O)=NCC1P: 50.9 ± 0.6, 10.2 ± 0.6
C=NC(C)N=S → C=N/C(C)=N/S: 51.9 ± 2.0, -23.2 ± 2.0
NNC[SiH3] → N[NH2+]C[SiH2-]: 55.2 ± 0.3, 43.8 ± 0.3
NC(=O)ON1CC(O)CC1=O → N=C(O)ON1CC(O)CC1=O: 56.9 ± 0.8, 21.8 ± 0.8
CS/C(Cl)=C(/C)O → CSC(Cl)C(C)=O: 59.6 ± 0.5, -4.5 ± 0.5
CC(=S)OC(=O)C#N → C=C(S)OC(=O)C#N: 62.5 ± 0.6, 7.3 ± 0.6
CC(=O)N1C=CNC=C1 → C=C(O)N1C=CNC=C1: 65.3 ± 0.6, 25.3 ± 1.0
CC(=O)CN1C=CNC=C1 → C/C(O)=C\N1C=CNC=C1: 65.7 ± 0.8, 9.6 ± 0.7
CC(=C=S)C(C)C → C=C(C=S)C(C)C: 65.9 ± 0.5, -3.3 ± 0.5
C=CCC1=NCS1 → C=C/C=C1/NCS1: 69.8 ± 0.5, 4.8 ± 0.5
CC1CC(=O)CCN1Br → CC1C=C(O)CCN1Br: 69.9 ± 0.6, 9.4 ± 0.6
CC1CC(=O)CCN1Br → CC1CC(O)=CCN1Br: 69.9 ± 0.6, 10.0 ± 0.6
CC[C@@](O)([SiH3])C(=O)[C@@H](C)SC → CCC(O)([SiH3])/C(O)=C(\C)SC: 73.4 ± 0.8, 12.3 ± 0.8